[R][SiH2]Cl with pyridine (addition): calculated barriers for 6 substituents R (gas phase, no zero-point energy; relative to separate molecules; lowest routes found; from a machine-learned potential, ±3 kJ/mol)

R = dimethylamino: CN(C)[SiH2]Cl.c1ccncc1 → CN(C)[Si@@H](Cl)[C@H]1C=CCC=N1

barrier, reaction energy (kJ/mol)
R = bromo, 165, -5
R = difluoromethyl, 165, -4
R = acetyl, 169, -5
R = dimethylamino, 173, 0
R = amino, 177, -3
R = vinyl, 177, 0